Isomers by computed energy, eV (gas phase, electronic energies; best shapes found; from a machine-learned potential, ±0.03 eV)

isomer,energy
C=C1C=C(S)NS1,0.00
C=C=CC(=S)NS,0.87
C=C=C/C(S)=[NH+]\[S-],1.34
C=C=CC1(S)NS1,1.68
C=C=CC(=S)[NH2+][S-],1.97

---

isomer,energy
C=C1CC(ON)C(=O)S1,0.00
C=C1CC(ON)=C(O)S1,0.80
CC(=S)CC(=C=O)ON,1.53

---

isomer,energy
CO[C@@]12CCO[C@]1(C)S2,0.00
COC1=CCOC1(C)S,0.20
C=CC(S)(OC)C(C)=O,0.30
CO/C(=C/CO)C(C)=S,0.55
C=C(S)/C(=C\CO)OC,0.84

---

isomer,energy
C=CCC(C)NBC,0.00
C=CCCCNBC,0.10
C=CCC1C[NH+]1[BH2-]C,2.14
C[BH2-][N+]12CC1CC2C,2.27

---

isomer,energy
C=CC(=O)C(N)=C(C)C,0.00
C=C(C)/C(N)=C1\CCO1,0.89
CC(C)=C(N)C1=CCO1,1.10
CC(C)=C([NH3+])[C-]1C=CO1,3.98

---

isomer,energy
CB1O[C@@]12[SiH2]C[C@H]2C,0.00
CB1[SiH2]CC(C)=C1O,0.04
CB1[SiH2]CC(C)C1=O,0.43

---

isomer,energy
C=NC(=O)CC(=C)C#CC,0.00
C=C=C=C(C)CC(=O)N=C,0.44
C=C1CC2=NCC(C)=C1O2,1.31
C=C(C#CC)C1O/C1=N/C,1.32
C=C=C=C(C)OC(=C)N=C,1.39

---

isomer,energy
CC(O)(O)C1CCCC1,0.00
C[C@@H]1C[C@H](C)C(O)(O)C1,0.13
C=CCC(C)C(C)(O)O,0.71

---

isomer,energy
C/C=C1\CCNC(S)C1=O,0.00
C[C@@H]1C(=C=O)CCN[C@H]1S,0.25
CCC(=C=O)CC/N=C\S,0.84
C=NC(S)C(=O)C(=C)CC,0.89

---

isomer,energy
C=C1BCCN(C)C1,0.00
CN1CC=CBCC1,0.11
CN1CCB2CC2C1,0.89
CN1CCB=CCC1,1.13
C[NH+]1CC[B-]2=C(C2)C1,2.92